C/C=C/CO with 6 partners: lowest computed barriers found (electronic energies, gas phase; reactants and products apart; ±0.5 kcal/mol)

| partner | products | barrier (kcal/mol) | reaction energy (kcal/mol) |
|---|---|---|---|
| dimethylborane | CCC(CO)B(C)C | 2 | -31 |
| performic acid | C[C@H]1O[C@@H]1CO.O=CO | 17 | -53 |
| vinyl alcohol | CC(CC=O)CCO | 30 | -31 |
| pyridine | C[C@H]1[C@@H]2C=C[C@@H](N=C2)[C@@H]1CO | 31 | -5 |
| methylamine | CNC(C)CCO | 46 | -19 |
| ammonia | CC(N)CCO | 51 | -16 |